Computed reactions, easiest found (gas phase, no zero-point energy)

Start: C=CC(O)=C=C=C(O)P(C)S
* C=CC(=[OH+])C=C=C(O)P(C)[S-], Ea = 21 ± 1 kcal/mol, reaction energy 2 ± 2 kcal/mol
* C=CC(=O)C#CC(O)P(C)S, Ea = 46 ± 1 kcal/mol, reaction energy -9 ± 1 kcal/mol
* C=CC(=O)C=C=C(O)P(C)S, Ea = 50 ± 1 kcal/mol, reaction energy -15 ± 1 kcal/mol